Retro-[2+2] cycloaddition, calculated barrier and reaction energy (electronic energies, gas phase; products apart; closed-shell steps only; machine-learned potential)

(barrier, reaction energy; kJ/mol)
CCC1(CCl)COC1=O → C=O.CCC(=C=O)CCl: 261 ± 3, +160 ± 3
CC[C@@H]1C[C@H](F)N1C → C=CF.CC/C=N\C: 305 ± 9, +105 ± 2
CCNSC1C=NC1 → C#N.C=CSNCC: 292 ± 2, -4 ± 2
C1CC2(CCO2)CN1 → C=C.O=C1CCNC1: 276 ± 2, +17 ± 2
CC1(C)CCN1F → C=C(C)C.C=NF: 228 ± 9, +57 ± 2
C=C1CN[Si]1(O)C=O → C=C=C.N=[Si](O)C=O: 264 ± 3, +231 ± 2